Calculated reactions, lowest barriers found (gas phase, no zero-point energy; reactants and products apart)

Start: C=CCC(=O)O.[SiH4]
  C=CCC(O)O[SiH3]   barrier 166 ± 2 kJ/mol, energy change -105 ± 2 kJ/mol
  C=CCC=O.O[SiH3]   barrier 198 ± 2 kJ/mol, energy change -52 ± 2 kJ/mol
  C=CCC(=O)O[SiH3].[H][H]   barrier 202 ± 2 kJ/mol, energy change -63 ± 2 kJ/mol
  CC([SiH3])CC(=O)O   barrier 223 ± 2 kJ/mol, energy change -128 ± 2 kJ/mol

---

Start: C=CC#CC.[SiH4]
  CC=C=CC[SiH3]   barrier 163 ± 2 kJ/mol, energy change -115 ± 2 kJ/mol
  CC=C=C(C)[SiH3]   barrier 174 ± 2 kJ/mol, energy change -130 ± 2 kJ/mol
  CC#CC(C)[SiH3]   barrier 237 ± 2 kJ/mol, energy change -122 ± 2 kJ/mol

---

Start: C=CCl.[SiH4]
  [SiH3]CCCl   barrier 223 ± 1 kJ/mol, energy change -135 ± 1 kJ/mol
  CC([SiH3])Cl   barrier 233 ± 1 kJ/mol, energy change -132 ± 1 kJ/mol
  C=C.[SiH3]Cl   barrier 265 ± 1 kJ/mol, energy change -148 ± 1 kJ/mol
  C=C([SiH3])Cl.[H][H]   barrier 316 ± 1 kJ/mol, energy change 16 ± 1 kJ/mol
  [H][H].[SiH3]/C=C/Cl   barrier 316 ± 1 kJ/mol, energy change 14 ± 1 kJ/mol

---

Start: C=Cc1ccc(F)cc1.[SiH4]
  FC1=CC/C(=C\C[SiH3])C=C1   barrier 174 ± 3 kJ/mol, energy change -5 ± 3 kJ/mol
  C=CC1=CC([SiH3])C(F)=CC1   barrier 202 ± 3 kJ/mol, energy change 2 ± 3 kJ/mol
  C=C[C@]1([SiH3])C=C[C@H](F)C=C1   barrier 206 ± 3 kJ/mol, energy change 34 ± 3 kJ/mol
  C=CC1=CCC(F)=CC1[SiH3]   barrier 213 ± 3 kJ/mol, energy change 5 ± 3 kJ/mol
  C=C[C@H]1C=C[C@](F)([SiH3])C=C1   barrier 214 ± 3 kJ/mol, energy change 49 ± 3 kJ/mol
  FC1=CC/C(=C/C[SiH3])C=C1   barrier 270 ± 3 kJ/mol, energy change 3 ± 3 kJ/mol